Computed reactions, easiest found (electronic energies, gas phase; relative to separate molecules)

reaction, barrier, reaction energy (kcal/mol)
C1=NOC[SiH2]1.OC1=CSCC1 >> O=C1CCS[C@@H]1[C@@H]1NOC[SiH2]1  15.6 ± 0.8  -22.9 ± 0.8
C1=NOC[SiH2]1.OC1=CSCC1 >> C=NOC[SiH2]OC1=CSCC1  34.8 ± 0.8  -30.7 ± 0.8
C1=NOC[SiH2]1.OC1=CSCC1 >> OC1(N2C=[SiH]CO2)CCSC1  43.6 ± 0.8  +10.6 ± 0.8
C/N=C1/NC=C1C >> CN=C=C(C)C=N  25.6 ± 0.5  -9.3 ± 0.5
C/N=C1/NC=C1C >> C/N=C1/N2CC12C  79.4 ± 2.1  +20.1 ± 0.5
C/N=C1/NC=C1C >> C=NC1=C(C)CN1  88.1 ± 0.5  +1.6 ± 0.5